[1,5] hydrogen shift: 9 computed examples (gas phase, electronic energies; closed-shell steps only; from a machine-learned potential, ±2 kJ/mol)

barrier, reaction energy in kJ/mol
C=C(C)/C(=N\C)C(=C)O | C=N/C(C(=C)C)=C(\C)O | 330 | 42
C=C(C)/C(C)=C(/C)CN | CC(C)=C(C)/C(C)=C\N | 158 | -36
Nc1ccc(C2COC2=O)cc1 | N=C1C=CC(C2COC2=O)C=C1 | 454 | 108
NC(=S)C1=C(N)C1 | N=C1C/C1=C(/[NH3+])[S-] | 151 | 125
C=C(OC)/C(=C\N)CSNC | CNSC/C(C=N)=C(/C)OC | 122 | 3
C=CC(Br)=C=CN | C/C=C(/Br)C#CN | 189 | 7
C=C=C(C=C)[SiH2]C | C#C/C(=C/C)[SiH2]C | 343 | 11
O=C1CCC(F)=C1Cl | OC1=C(Cl)C(F)=CC1 | 424 | 56
C=NC(O)=C(C)C | C=C(C)/C(O)=N\C | 139 | -26